Addition: 5 computed examples (gas phase, no zero-point energy; relative to the pair in contact; ±0.7 kcal/mol)

reaction energy in kcal/mol
C=[N+]([O-])[O-].O=C1C=C(c2ccc(C(F)(F)F)cc2)C(=O)O1 | O=C1OC([O-])=CC1(C[N+](=O)[O-])c1ccc(C(F)(F)F)cc1 | -11
C=[N+]([O-])[O-].CSC(=O)Cc1ccco1 | CSC([O-])(Cc1ccco1)C[N+](=O)[O-] | -7
O.[C-]1=C(c2ccccc2)C1 | OC1C[C-]1c1ccccc1 | -13
CO.[O-]C#CCF | CO/C([O-])=C/CF | -23
COC(=O)/C=C/[S-].O=NO | CO/C([O-])=C/C(S)ON=O | 26